Computed barriers for different R in [R]C=C=O with imidazole (addition) (gas phase, electronic energies; relative to separate molecules; lowest routes found; ±0.7 kcal/mol)

R = chloro: O=C=CCl.c1c[nH]cn1 → O=C(CCl)n1ccnc1

| R | barrier (kcal/mol) | reaction energy (kcal/mol) |
|---|---|---|
| cyclopropyl | 50.5 | -32.9 |
| silyl | 46.8 | -24.7 |
| fluoromethyl | 44.1 | -32.2 |
| chloro | 50.3 | -37.0 |
| trimethylsilyl | 44.0 | -26.0 |